Easiest reactions found, calculated (electronic energies, gas phase; reactants and products apart; machine-learned potential)

C[C@@H]1C(P)=C[C@@]2(S)S[C@@]12C
  C[C@@H]1C(P)=CC(=S)[C@@]1(C)S   ΔE -29 ± 3 kJ/mol   activation energy 103 ± 3 kJ/mol
  CC1=C(P)C=C(S)C1(C)S   ΔE -17 ± 3 kJ/mol   activation energy 148 ± 3 kJ/mol
  C[C@@H]1C(=P)C=C(S)[C@@]1(C)S   ΔE -21 ± 3 kJ/mol   activation energy 162 ± 3 kJ/mol
  C[C@@H]1C(P)=CC(=S)[C@]1(C)S   ΔE -30 ± 3 kJ/mol   activation energy 183 ± 3 kJ/mol
  C/C=C(P)\C=C(\S)C(C)=S   ΔE +75 ± 3 kJ/mol   activation energy 208 ± 9 kJ/mol
  CC1=C(P)[C@H]2S[C@@]2(S)[C@@H]1C   ΔE -3 ± 3 kJ/mol   activation energy 224 ± 3 kJ/mol
  C[C@@H]1SC(=S)C=C(P)[C@H]1C   ΔE -37 ± 3 kJ/mol   activation energy 275 ± 3 kJ/mol

* * *

NC1=NC2=C(F)COC2S1
  C=C(F)/C(C=O)=N/C(N)=S   ΔE +19 ± 3 kJ/mol   activation energy 169 ± 3 kJ/mol
  NC1=N/C(=C(\F)C[O-])C=[S+]1   ΔE +164 ± 3 kJ/mol   activation energy 186 ± 3 kJ/mol
  N/C(S)=N/c1cocc1F   ΔE +4 ± 3 kJ/mol   activation energy 189 ± 3 kJ/mol
  N=C1NC2=C(F)COC2S1   ΔE +14 ± 3 kJ/mol   activation energy 215 ± 3 kJ/mol
  N=C=NC1=C(F)COC1S   ΔE +67 ± 3 kJ/mol   activation energy 276 ± 3 kJ/mol
  N/C=N/C1=C(F)COC1=S   ΔE -20 ± 3 kJ/mol   activation energy 348 ± 3 kJ/mol

* * *

CC1(C)C[C@@H]2C[C@H](O1)S2
  C=COC(C)(C)CC=S   ΔE +71 ± 3 kJ/mol   activation energy 199 ± 3 kJ/mol
  C=CCC(C)(C)OC=S   ΔE +35 ± 3 kJ/mol   activation energy 229 ± 9 kJ/mol
  C=C(C)C[C@@H]1C[C@H](O)S1   ΔE +25 ± 3 kJ/mol   activation energy 257 ± 3 kJ/mol
  CC(C)(O)CC1C=CS1   ΔE +34 ± 3 kJ/mol   activation energy 306 ± 3 kJ/mol

* * *

C=C(O)N(CC)C(=C)F
  C=C=O.CC/N=C(/C)F   ΔE +4 ± 3 kJ/mol   activation energy 94 ± 3 kJ/mol
  C=C(F)NCC.C=C=O   ΔE +49 ± 3 kJ/mol   activation energy 164 ± 3 kJ/mol
  C=C(F)N(CC)C(C)=O   ΔE -100 ± 3 kJ/mol   activation energy 183 ± 3 kJ/mol
  C=C.C=C(O)/N=C(/C)F   ΔE +42 ± 3 kJ/mol   activation energy 215 ± 3 kJ/mol
  C=C.C=C(F)/N=C(/C)O   ΔE +22 ± 3 kJ/mol   activation energy 216 ± 3 kJ/mol

* * *

CCNC#CCCP
  C=C.N=C=CCCP   ΔE +41 ± 2 kJ/mol   activation energy 208 ± 2 kJ/mol
  CCN[C]/C=C\CP   ΔE +49 ± 2 kJ/mol   activation energy 271 ± 3 kJ/mol
  C=C.NC#CCCP   ΔE +86 ± 2 kJ/mol   activation energy 330 ± 2 kJ/mol

* * *

C=NC#COC.C=N[C]C1=CC1
  C=N[C][C@@]12CN=C=C(OC)[C@@H]1C2   ΔE -267 ± 4 kJ/mol   activation energy 30 ± 4 kJ/mol

* * *

N#CC1BC(=N)C1
  N#CBC1CC1=N   ΔE -14 ± 2 kJ/mol   activation energy 155 ± 2 kJ/mol

* * *

C[C@@H](O)[C@]1(Cl)CN1
  CC(O)C1=NC1.Cl   ΔE +115 ± 2 kJ/mol   activation energy 162 ± 2 kJ/mol
  C/N=C(\Cl)C(C)O   ΔE -62 ± 2 kJ/mol   activation energy 259 ± 2 kJ/mol
  C/C(O)=C(/Cl)CN   ΔE -58 ± 2 kJ/mol   activation energy 295 ± 9 kJ/mol
  CC(O)C1=CN1.Cl   ΔE +252 ± 2 kJ/mol   activation energy 304 ± 2 kJ/mol
  C=CC1(Cl)CN1.O   ΔE +78 ± 2 kJ/mol   activation energy 312 ± 2 kJ/mol